Calculated start, saddle point and product (electronic energies, gas phase; ±2 kJ/mol)

CS(=O)CN=C=O → C[S+](O)/C=N/[C-]=O ([1,3] hydrogen shift)

Start (Å)
C 0.505 -0.824 0.368
N 0.033 -1.129 -0.949
C 0.562 -1.488 -1.972
O 0.949 -1.831 -3.018
S -0.800 0.015 1.322
C -0.872 1.486 0.299
O -0.133 0.399 2.587
H 1.371 -0.162 0.374
H 0.728 -1.727 0.934
H 0.108 1.959 0.302
H -1.607 2.141 0.756
H -1.183 1.212 -0.707

Saddle point (Å), 197 kJ/mol above the start
C 0.502 -0.892 0.367
N 0.412 -0.752 -1.042
C 1.010 -1.152 -2.006
O 1.522 -1.468 -3.012
S -0.813 -0.085 1.300
C -1.156 1.282 0.208
O 0.293 0.436 2.291
H 1.061 0.005 1.512
H 0.508 -1.943 0.666
H -0.215 1.664 -0.178
H -1.679 2.034 0.792
H -1.787 0.920 -0.603

Product (Å), 108 kJ/mol from the start
C -0.071 -1.234 0.107
N 0.674 -0.754 -0.983
C 1.312 -1.223 -1.888
O 1.954 -1.559 -2.810
S -0.688 -0.222 1.216
C -1.195 1.183 0.231
O 0.390 0.697 2.208
H 1.087 1.068 1.653
H 0.071 -2.253 0.433
H -0.362 1.499 -0.394
H -1.485 1.975 0.914
H -2.028 0.872 -0.392

Bond lengths, start to saddle to product (Å; atoms in order): C1–H8 1.09, 1.56, 3.01; O7–H8 2.73, 1.18, 0.97